Computed reactions, easiest found (gas phase, no zero-point energy; products apart)

product, barrier, reaction energy (eV)

From N=CCC1(O)C=CC=NC1
C=CNC1C=NCC(O)=C1	1.79 ± 0.03	0.27 ± 0.03  ([3,3] sigmatropic shift)
N=CCC1(O)C=NC=CC1	1.94 ± 0.03	0.02 ± 0.03  ([1,5] hydrogen shift)
O[C@@]12C=C[C@@H](N=C1)NCC2	2.48 ± 0.03	-0.05 ± 0.03
N=C[C@@H]1[C@H]2C=CNC[C@@]12O	2.60 ± 0.03	0.41 ± 0.03
N=C/C=C1\C=CC=NC1.O	3.06 ± 0.03	0.33 ± 0.03  (loss of water)
O[C@@]12CC=N[C@@H]1CC=NC2	3.13 ± 0.03	-0.60 ± 0.03
C=C=N.OC1=CCC=NC1	3.18 ± 0.03	1.19 ± 0.03
C=NC/C=C\C(=O)CC=N	3.42 ± 0.03	0.58 ± 0.03
C=C/C=N\CC(=O)CC=N	3.99 ± 0.03	0.49 ± 0.03

* * *

From C#CC/C=C(\[O-])N=[N+]=[N-]
C#CC/C=C1/N=N[N-]O1	0.78 ± 0.03	0.58 ± 0.03  (ring closure (ring of 5))
C#CCC1N=NN=C1[O-]	1.10 ± 0.03	-0.92 ± 0.03  (ring closure (ring of 5))

* * *

From O=C1CNOC1Br
C=N.O=CBr.[C-]#[O+]	1.30 ± 0.02	-0.40 ± 0.02
N=CC(=O)C(O)Br	3.52 ± 0.02	-1.27 ± 0.02
OC1=C(Br)ONC1	3.55 ± 0.02	0.78 ± 0.02  ([1,3] hydrogen shift)

* * *

From NC(=O)N1COCO1
N=C(O)N1COCO1	2.18 ± 0.02	0.71 ± 0.02  ([1,3] hydrogen shift)
N=C([O-])[NH+]1COCO1	2.19 ± 0.02	1.43 ± 0.02  ([1,3] hydrogen shift)
N/C(O)=N/COC=O	2.32 ± 0.02	-1.78 ± 0.03
C1NOCO1.N=C=O	3.42 ± 0.02	0.93 ± 0.02  (loss of isocyanic acid)

* * *

From BC1CNC1=C=C
BC(=C)C1=CCN1	0.12 ± 0.02	-0.66 ± 0.02  ([1,3] shift of a group)
C=C=C1BCCN1	1.16 ± 0.02	-1.51 ± 0.02

* * *

From C1COC2(CO2)NO1
OCC1=NOCCO1	1.11 ± 0.02	-1.09 ± 0.02
[O-][NH+]1CCOC12CO2	2.71 ± 0.09	0.80 ± 0.02  ([1,2] shift of a group)
OCCO/N=C1/CO1	2.95 ± 0.02	0.53 ± 0.02